Calculated relative energies of isomers, kcal/mol (gas phase, no zero-point energy; best shapes found; from a machine-learned potential)

isomer,energy
O=CCNC(O)=C=NC(F)F,0.0
O=CCNC#CN(O)C(F)F,44.6 ± 0.8
O/C=C/NC#CN(O)C(F)F,54.0 ± 0.8
OC1CN=C=C1N(O)C(F)F,69.6 ± 2.1

---

isomer,energy
C=CC(C)(Cl)SC,0.0
CSC(C)/C=C/Cl,0.5 ± 0.5
CS[C@@]1(Cl)C[C@H]1C,7.0 ± 0.5
CS[C@]1(C)C[C@@H]1Cl,8.0 ± 0.5

---

isomer,energy
C=C(CC)C(C)(O)S,0.0
CC(O)(S)C1(C)CC1,4.1 ± 0.6
CC1(C(O)CS)CC1,7.6 ± 0.6

---

isomer,energy
C=C(/C(S)=N/C)/C(C)=C/F,0.0
C/C(=C\F)C1=C(S)N(C)C1,15.2 ± 0.7
C/C(=C\F)C1=C([S-])[NH+](C)C1,17.7 ± 0.7

---

isomer,energy
C=CCC1CONC(=O)C1,0.0
C=CC[C@@H](C=O)[C@@H]1O[C@@H]1N,0.2 ± 0.7
C=CCC1CONCC1=O,12.4 ± 0.7
C=CC[C@H]1CON=C[C@H]1O,16.0 ± 0.7
C=CCC1COC=NOC1,23.3 ± 0.7
C=CC[C@H]1CON[C@H]2O[C@@H]12,34.2 ± 0.7

---

isomer,energy
CC(=O)C1=NOCC1,0.0
C=C/C(=N/O)C(=C)O,24.0 ± 0.6
C/C=C(/N=O)C(C)=O,26.9 ± 0.6
C=C/C(N=O)=C(/C)O,29.3 ± 0.6

---

isomer,energy
N#CC1C=C(O)C1,0.0
CC=C=NC=C=O,22.7 ± 0.5
O=C1CCC2=NC12,27.1 ± 0.5
C#C/N=C\C(=C)O,30.7 ± 0.5
OC1=CN=C=CC1,39.1 ± 0.5
OC1C=C[C]N=C1,50.7 ± 0.5
OC1=CC[C]N=C1,53.1 ± 2.1
OC1C=NC#CC1,65.9 ± 0.5
OC12C=NC1=CC2,73.2 ± 0.5

---

isomer,energy
CSS[C@]1(C)NS[C@@H]1C(=N)O,0.0
CSS[C@]1(C)NS[C@@H]1/C=N\O,41.2 ± 0.8
CSSC(C)(/C=C/N=O)NS,55.0 ± 0.9
CSS[C@]1(C)NS[C@@H]1[C]NO,76.8 ± 0.8

---

isomer,energy
CCCOC1C=NOC1,0.0
C=C(/C=N/O)OCCC,3.0 ± 0.6
C=C(/C=N\O)OCCC,4.8 ± 0.6
C=C(/C=[NH+]/[O-])OCCC,10.3 ± 0.6
C=C(/C=[NH+]\[O-])OCCC,11.6 ± 0.6
C=C(CN=O)OCCC,19.8 ± 0.6

---

isomer,energy
C[C@H](S)[C@H](C=O)CO,0.0
CC1SC1(CO)CO,4.2 ± 0.6
CC(S)/C(=C\O)CO,7.0 ± 0.6